O=C(O)CC1CC1 with 15 partners: lowest computed barriers found (electronic energies, gas phase; reactants and products apart; closed-shell steps only)

| partner | products | barrier (kJ/mol) | reaction energy (kJ/mol) |
|---|---|---|---|
| formonitrile oxide | O=C(O)C[C@H]1C[C@H]1/C=N\O | 164 ± 3 | -146 ± 3 |
| phenol | OC(O)(CC1CC1)Oc1ccccc1 | 157 ± 2 | 13 ± 2 |
| hydrogen bromide | OC(O)(Br)CC1CC1 | 78 ± 2 | 18 ± 2 |
| phosphaethene | CPOC(=O)CC1CC1 | 52 ± 3 | -139 ± 3 |
| hydrogen fluoride | OC(O)(F)CC1CC1 | 133 ± 2 | -3 ± 2 |
| hydrogen cyanide | N=COC(=O)CC1CC1 | 96 ± 3 | -14 ± 3 |
| phosphine | OC(CC1CC1)OP | 282 ± 2 | -5 ± 2 |
| hydrogen chloride | OC(O)(Cl)CC1CC1 | 98 ± 2 | 16 ± 2 |
| water | CC1CC1.O=C(O)O | 353 ± 1 | -9 ± 1 |
| N,N-dimethylvinylamine | CC(OC(=O)CC1CC1)N(C)C | 46 ± 4 | -57 ± 4 |
| dimethylamine | CN(C)C(=O)CC1CC1.O | 156 ± 3 | -19 ± 3 |
| trimethylphosphine | CP(C)CC(O)(O)CC1CC1 | 326 ± 3 | 2 ± 3 |
| 1,3-butadiene | C=CC(C)OC(=O)CC1CC1 | 154 ± 2 | -57 ± 2 |
| 1-methoxybutadiene | C/C=C/C(OC)OC(=O)CC1CC1 | 134 ± 2 | -60 ± 2 |
| cyclopentadiene | O=C(CC1CC1)OC1CC=CC1 | 156 ± 2 | -50 ± 2 |